Calculated reaction energies (gas phase, no zero-point energy; relative to separate molecules; products apart, ions in contact; closed-shell steps only)

**N#CC(Br)OCl.N=C1NOCS1**
  N=C(NC1=NOCS1)C(Br)OCl   ΔE -26 ± 1 kcal/mol
  N=C(/N=C1/NOCS1)C(Br)OCl   ΔE -17 ± 1 kcal/mol
  N=C1SCON1C(=N)C(Br)OCl   ΔE -15 ± 1 kcal/mol


**C=NN**
  C#N.N   ΔE -18 ± 1 kcal/mol
  C=[NH+][NH-]   ΔE 21 ± 1 kcal/mol
  CN=N   ΔE 2 ± 1 kcal/mol


**CCC(=O)C(=O)[C@@H](N)[C@H](C)S**
  CC=S.CCC(=O)/C(O)=C/N   ΔE 19 ± 1 kcal/mol
  CC[C@@]1(O)S[C@@H](C)[C@H](N)C1=O   ΔE -8 ± 1 kcal/mol
  CCC(=O)[C@H]1OS[C@@H](C)[C@@H]1N   ΔE 12 ± 1 kcal/mol
  CC[C@@H]1OS[C@@H](C)[C@H](N)C1=O   ΔE 9 ± 1 kcal/mol


**C=C=N/C(SF)=C(\N)OC**
  C=C=NC(=S)C(N)=O.CF   ΔE -16 ± 1 kcal/mol


**C=NC(C)=S.CC(=N)C1=NC1**
  C=NC(C)([S-])/[NH+]=C(/C)C1=NC1   ΔE 9 ± 1 kcal/mol
  C=NC(=C)SC(C)(N)C1=NC1   ΔE -9 ± 1 kcal/mol
  C/C(S)=N/CCC(=N)C1=NC1   ΔE -22 ± 1 kcal/mol
  C/N=C(/C)SCC(=N)C1=NC1   ΔE -18 ± 1 kcal/mol


**C#CCCC(=O)OC=C**
  C#C.C#CCCC(=O)O   ΔE 29 ± 1 kcal/mol
  C=C=COC(=C)OC=C   ΔE 39 ± 1 kcal/mol
  C#CCC=C=O.CC=O   ΔE 29 ± 1 kcal/mol
  O=C1CCC2=CC2CO1   ΔE 5 ± 1 kcal/mol
  C#CCC=C=O.C=CO   ΔE 38 ± 1 kcal/mol
  O=C1C[C@@H]2C=C[C@@H](C2)O1   ΔE -42 ± 1 kcal/mol
  C=COC1CC=C=CO1   ΔE 42 ± 1 kcal/mol


**N=C1CCN1.OC1N=CSN1**
  O[C@@H]1NS[C@H](NC2=CCN2)N1   ΔE 3 ± 1 kcal/mol


**N/N=C\Br**
  Br.C#[N+][NH-]   ΔE 45 ± 1 kcal/mol
  Br.[CH]N=N   ΔE 49 ± 1 kcal/mol
  Br.[C-]#[N+]N   ΔE 33 ± 1 kcal/mol
  C#N.NBr   ΔE 13 ± 1 kcal/mol
  NN[C]Br   ΔE 35 ± 1 kcal/mol


**C/C=C1/[C@@H]2CC[C@@]1(C)O2**
  CC=C=CCCC(C)=O   ΔE -7 ± 1 kcal/mol


**CN=C=CC(=S)CN**
  C/N=C/C=C1/SC1N   ΔE -1 ± 1 kcal/mol
  C=NC1=CC1(S)CN   ΔE 37 ± 1 kcal/mol


**N/N=C/NO.S=C=C1PCS1**
  N[N-]CNO.[S+]#CC1=PCS1   ΔE 24 ± 2 kcal/mol
  NN(/C=N\O)C1(C=S)PCS1   ΔE -22 ± 1 kcal/mol


**CCC[C@@H](O)[C@@H](F)C#CPN**
  CCCC=O.NPC=C=CF   ΔE 20 ± 1 kcal/mol
  CCCC(O)C=C=C=PN.F   ΔE 10 ± 1 kcal/mol